Addition, calculated (gas phase, no zero-point energy; relative to separate molecules; closed-shell steps only; machine-learned potential, ±3 kJ/mol)

(barrier, reaction energy; kJ/mol)
- C/C(O)=C(\O)P.ClC1=CCSS1 → CC(=O)[C@@](O)(P)[C@@H]1CSS[C@H]1Cl: 108, -153
- C=C(C)NCl.C=C1CNP1 → C/C(CC1(C)CNP1)=N/Cl: 114, -162
- C=C(S)NO.OC1=COCP1 → O=C1PCO[C@@H]1C[C@@H](S)NO: 118, -139
- C=CC1N[SiH2]1.CC(=S)CCF → C/C(=C\CF)S[C@@H](C)[C@@H]1N[SiH2]1: 125, -74
- BCB(O)C#C.CC#CSCC → BCB(O)/C=C/C(=C=C)SCC: 128, -142
- ClCC1=NCC1.N#CC1CP1O → OP1CC1=C=NC1(CCl)CCN1: 137, 48
- C=C(P)C=O.O=C[C@@H]1C[C@H]1P → O=C=C(P)C[C@@H](O)[C@@H]1C[C@H]1P: 177, -65
- C/C=N/C=N.Cc1csc(S)c1 → CC1=CS[C@@](S)([C@H](C)N=C=N)C1: 188, -35
- C=C(S)SC.CC(N)(F)OCl → CS[C@@](C)(S)N[C@](C)(F)OCl: 234, -53
- CC1=NCOB1.FCC1CCO1 → C[C@@]1([C@]2(CF)CCO2)BOCN1: 362, -56